Calculated reaction energies (gas phase, no zero-point energy; products apart; closed-shell steps only; machine-learned potential, ±0.7 kcal/mol)

reactant: CC1(O)C=C(C#CCl)CC1
product: CC1=CC(C#CCl)=CC1.O
reaction energy: +10.0 kcal/mol

reactant: CC1(O)C=C(C#CCl)CC1
product: C[C@@]12CC[C@@H](C#CCl)[C@@H]1O2
reaction energy: +11.8 kcal/mol

reactant: CC1(O)C=C(C#CCl)CC1
product: O[C@@]12CCC(=C=CCl)[C@@H]1C2
reaction energy: +5.5 kcal/mol

reactant: CC1(O)C=C(C#CCl)CC1
product: CC/C(C#CCl)=C\C(C)=O
reaction energy: +4.2 kcal/mol

reactant: CC1(O)C=C(C#CCl)CC1
product: CC1=C=C(C#CCl)CC1.O
reaction energy: +71.5 kcal/mol

reactant: CC1(O)C=C(C#CCl)CC1
product: C[C@@]1(O)[C@@H]2C(=C=CCl)C[C@@H]21
reaction energy: +27.7 kcal/mol